Easiest reactions found, calculated (electronic energies, gas phase; reactants and products apart; closed-shell steps only; machine-learned potential)

Start: CC1=CC(N)C=C1C=O
- CC1=C(C=O)CC(N)=C1: energy change -12.8 ± 0.6 kcal/mol, barrier 23.3 ± 0.6 kcal/mol
- CC1=C(C=O)C=C(N)C1: energy change -7.8 ± 0.6 kcal/mol, barrier 28.1 ± 0.6 kcal/mol
- CC1=C(C=O)C=CC1N: energy change -0.7 ± 0.6 kcal/mol, barrier 54.0 ± 0.6 kcal/mol
- C[C@@H]1C(C=O)=C[C@H]2N[C@@H]12: energy change 12.1 ± 0.6 kcal/mol, barrier 87.7 ± 0.6 kcal/mol

Start: CC(N)CC1(C)CC1
- C=CCC1(C)CC1.N: energy change 17.9 ± 0.6 kcal/mol, barrier 75.0 ± 0.6 kcal/mol
- C/C=C\C1(C)CC1.N: energy change 16.9 ± 0.6 kcal/mol, barrier 76.3 ± 0.6 kcal/mol
- CC1(C)CC1.CC=N: energy change 18.3 ± 0.6 kcal/mol, barrier 102.8 ± 0.6 kcal/mol

Start: C[C@@H](CO)[C@@]1(C)C[C@@]1(C)S
- CC(=S)C[C@H](C)[C@@H](C)CO: energy change -8.6 ± 0.7 kcal/mol, barrier 53.6 ± 0.7 kcal/mol
- CC(=S)C(C)(C)C(C)CO: energy change -7.3 ± 0.7 kcal/mol, barrier 59.2 ± 0.7 kcal/mol
- C=C(C)[C@@]1(C)C[C@@]1(C)S.O: energy change 10.6 ± 0.7 kcal/mol, barrier 72.4 ± 0.7 kcal/mol
- C[C@H]1COC[C@@](C)(S)[C@H]1C: energy change -17.1 ± 0.7 kcal/mol, barrier 97.7 ± 0.7 kcal/mol

Start: C#CC(C#CC)(CCl)OP
- C#CC(=C=CC)CCl.O=P: energy change 7.4 ± 0.7 kcal/mol, barrier 32.7 ± 0.7 kcal/mol
- C=C=C1C(=C)C1(CCl)OP: energy change 8.0 ± 0.7 kcal/mol, barrier 49.8 ± 0.7 kcal/mol
- C#CC(=C=C=C)CCl.OP: energy change 18.9 ± 0.7 kcal/mol, barrier 72.0 ± 0.7 kcal/mol

Start: S=C1CCOCS1
- SC1=CCOCS1: energy change 5.3 ± 0.5 kcal/mol, barrier 57.2 ± 0.5 kcal/mol
- S=CCCOC=S: energy change 11.2 ± 0.5 kcal/mol, barrier 63.0 ± 0.5 kcal/mol
- C=CC(=S)SCO: energy change 4.1 ± 0.5 kcal/mol, barrier 64.5 ± 0.5 kcal/mol
- C=S.S=C1CCO1: energy change 35.9 ± 0.5 kcal/mol, barrier 67.7 ± 0.5 kcal/mol
- S[C@@]12CCO[C@@H]1S2: energy change 3.0 ± 0.5 kcal/mol, barrier 68.8 ± 0.5 kcal/mol
- S=C=CCOCS: energy change 26.7 ± 0.5 kcal/mol, barrier 72.6 ± 0.5 kcal/mol
- C1OSC2(CC2)S1: energy change 27.7 ± 0.5 kcal/mol, barrier 83.4 ± 0.5 kcal/mol
- CCC(=S)SC=O: energy change -3.1 ± 0.5 kcal/mol, barrier 91.4 ± 2.1 kcal/mol

Start: CON[C@@]1(C)CC[C@@H]1C
- CCC(C)/C(C)=N\OC: energy change -16.8 ± 0.6 kcal/mol, barrier 84.1 ± 0.7 kcal/mol

Start: C[SiH](C[SiH3])S/C(=C\CO)CF
- C[Si@@H](C[SiH3])[C@@H](CO)C(=S)CF: energy change 12.7 ± 0.8 kcal/mol, barrier 46.4 ± 0.8 kcal/mol
- C[SiH2]C[SiH3].O/C=C/C(=S)CF: energy change 37.5 ± 0.8 kcal/mol, barrier 57.5 ± 0.8 kcal/mol
- C[Si@@]1(C[SiH3])S[C@]1(CF)CCO: energy change -7.2 ± 0.8 kcal/mol, barrier 62.1 ± 0.8 kcal/mol
- C[Si](=S)C[SiH3].OC/C=C/CF: energy change 14.6 ± 0.8 kcal/mol, barrier 72.1 ± 0.9 kcal/mol
- C[Si@@H](C[SiH3])S[C@@H](CF)[C@H]1CO1: energy change 12.4 ± 0.8 kcal/mol, barrier 72.2 ± 0.8 kcal/mol
- C=C(/C=C/O)S[SiH](C)C[SiH3].F: energy change 4.7 ± 0.8 kcal/mol, barrier 73.2 ± 0.8 kcal/mol
- C[Si@@H](C[SiH3])S[C@H](CF)[C@@H]1CO1: energy change 13.8 ± 0.8 kcal/mol, barrier 74.8 ± 0.8 kcal/mol
- C=C=C(CF)S[SiH](C)C[SiH3].O: energy change 23.2 ± 0.8 kcal/mol, barrier 77.6 ± 0.8 kcal/mol
- C[Si@@H]1C[SiH2][C@H](CO)[C@H](CF)S1: energy change -24.4 ± 0.8 kcal/mol, barrier 81.9 ± 0.8 kcal/mol
- C=C(CF)S[SiH](C)C[SiH3].C=O: energy change 19.8 ± 0.8 kcal/mol, barrier 92.1 ± 0.8 kcal/mol

Start: C=CC(F)ON.CC1(C)ONS1
- C=CC(O)F.CC1(CN)ONS1: energy change -36.0 ± 0.8 kcal/mol, barrier 68.7 ± 2.2 kcal/mol